Calculated reaction path (electronic energies, gas phase; from a machine-learned potential, ±0.5 kcal/mol)

CBC(C)(Br)C=C=S → Br.C=C(BC)C=C=S (loss of hydrogen bromide)

Start (Å)
C 0.888 -1.907 0.480
B -0.275 -0.869 0.458
C -0.365 0.359 -0.510
C -1.725 0.903 -0.895
Br 0.747 0.241 -2.120
C 0.293 1.227 0.552
C 1.581 1.195 0.840
S 3.098 1.165 1.142
H 1.240 -2.107 1.494
H 0.476 -2.854 0.113
H 1.734 -1.654 -0.156
H -1.174 -0.942 1.244
H -2.350 0.971 -0.004
H -2.207 0.237 -1.606
H -1.641 1.890 -1.348
H -0.351 1.852 1.157

Saddle point (Å), 37 kcal/mol above the start
C 0.770 -1.834 0.519
B -0.279 -0.800 0.983
C -0.561 0.557 0.254
C -1.723 0.678 -0.598
Br 0.511 -0.266 -2.722
C 0.341 1.622 0.306
C 1.602 1.415 0.735
S 3.046 1.144 1.134
H 1.269 -2.319 1.361
H 0.186 -2.623 0.025
H 1.467 -1.473 -0.234
H -0.966 -0.994 1.941
H -2.539 -0.002 -0.369
H -1.214 0.318 -1.574
H -2.053 1.698 -0.780
H 0.111 2.585 -0.135

Product (Å), 13 kcal/mol from the start
C 0.850 -1.752 0.627
B -0.498 -0.974 0.674
C -0.662 0.543 0.344
C -1.911 0.954 0.016
Br 0.028 -0.442 -3.271
C 0.439 1.504 0.252
C 1.686 1.303 0.636
S 3.160 1.118 1.086
H 1.293 -1.682 1.630
H 0.714 -2.813 0.425
H 1.585 -1.341 -0.063
H -1.509 -1.543 0.959
H -2.745 0.272 0.093
H -0.573 0.099 -2.102
H -2.118 1.958 -0.338
H 0.229 2.500 -0.126

Bond lengths, start to saddle to product (Å; atoms in order): C3–Br5 1.96, 3.27, 3.81; C4–H14 1.09, 1.16, 2.65; Br5–H14 3.00, 2.15, 1.42


C=COCOC(=O)O → C=O.O=CCC(=O)O (loss of formaldehyde)

Start (Å)
C -0.556 2.304 1.186
C -0.158 1.425 0.275
O 1.077 0.831 0.365
C 1.330 -0.195 -0.528
O 0.859 -1.450 -0.029
C -0.354 -1.826 -0.436
O -1.070 -1.240 -1.203
O -0.645 -2.988 0.150
H 0.068 2.558 2.029
H -1.518 2.775 1.076
H -0.753 1.128 -0.578
H 2.405 -0.308 -0.585
H 0.879 -0.010 -1.501
H -1.523 -3.230 -0.162

Saddle point (Å), 50 kcal/mol above the start
C -0.640 0.779 0.786
C 0.103 1.535 -0.154
O 1.212 1.178 -0.672
C 1.500 -0.355 -0.715
O 0.864 -0.994 0.260
C -0.632 -0.833 0.093
O -1.071 -0.927 -1.056
O -1.152 -1.602 1.116
H -0.124 0.531 1.702
H -1.638 1.170 0.948
H -0.295 2.446 -0.598
H 2.575 -0.401 -0.604
H 1.125 -0.583 -1.712
H -1.788 -2.170 0.669

Product (Å), 6 kcal/mol from the start
C -0.655 0.795 0.723
C -0.094 1.656 -0.378
O 1.075 1.942 -0.464
C 2.048 -0.994 -0.559
O 1.570 -1.355 0.489
C -1.226 -0.469 0.137
O -1.190 -0.758 -1.031
O -1.795 -1.239 1.073
H 0.121 0.537 1.438
H -1.453 1.327 1.246
H -0.819 2.014 -1.126
H 3.117 -0.751 -0.649
H 1.431 -0.891 -1.463
H -2.092 -2.041 0.626

Changing bonds at start, saddle and product (Å; atoms numbered as listed): O3–C4 1.38, 1.56, 3.09; O5–C6 1.33, 1.51, 2.95; C1–C6 4.44, 1.75, 1.50